Calculated reactions (gas phase, electronic energies; relative to separate molecules; closed-shell steps only)

reactant: C=CCCC(=O)C=C1C=CC(=[N+]([O-])[O-])C=C1
product: C=COC1(C=C2C=CC(=[N+]([O-])[O-])C=C2)CC1
barrier: 84.1 ± 2.4 kcal/mol

---

reactant: CCC(C)(F)N(C)SC
product: C=C(CC)N(C)SC.F
barrier: 37.9 ± 0.6 kcal/mol

reactant: CCC(C)(F)N(C)SC
product: C=S.CCC(C)(F)NC
barrier: 58.2 ± 0.6 kcal/mol

reactant: CCC(C)(F)N(C)SC
product: C=C(F)CC.CNSC
barrier: 78.4 ± 0.6 kcal/mol

reactant: CCC(C)(F)N(C)SC
product: CC/C(C)=N\SC.CF
barrier: 89.3 ± 0.7 kcal/mol

---

reactant: C=CSC(=C)S.CC1=NCPN1
product: C=CSC(=C)[S-].CC1=[NH+]PCN1
barrier: -1.3 ± 0.8 kcal/mol

reactant: C=CSC(=C)S.CC1=NCPN1
product: C=C(S)SC(C)N1CPN=C1C
barrier: 42.5 ± 0.8 kcal/mol

---

reactant: C/C=C1/C[C@H](CC)[C@@H](Cl)O1
product: C/C=C1/CC(CC)=CO1.Cl
barrier: 44.2 ± 0.7 kcal/mol

reactant: C/C=C1/C[C@H](CC)[C@@H](Cl)O1
product: C/C=C/CC(CC)C(=O)Cl
barrier: 100.0 ± 0.7 kcal/mol

---

reactant: CO/C(=N/N)C(C)=N
product: CO/C(N=N)=C(\C)N
barrier: 15.5 ± 0.6 kcal/mol

---

reactant: CC(N)COC(=O)F
product: C[C@H]1CO[C@@](O)(F)N1
barrier: 41.5 ± 0.6 kcal/mol

reactant: CC(N)COC(=O)F
product: C=C(C)N.O=C(O)F
barrier: 51.0 ± 0.6 kcal/mol

reactant: CC(N)COC(=O)F
product: CC(CO)NC(=O)F
barrier: 55.9 ± 0.6 kcal/mol

reactant: CC(N)COC(=O)F
product: CC([NH3+])[CH-]OC(=O)F
barrier: 69.6 ± 0.6 kcal/mol

reactant: CC(N)COC(=O)F
product: C=CCOC(=O)F.N
barrier: 73.6 ± 0.6 kcal/mol

reactant: CC(N)COC(=O)F
product: CC=N.COC(=O)F
barrier: 106.6 ± 0.6 kcal/mol